Lowest calculated barriers found (gas phase, electronic energies; closed-shell steps only)

Reactions of C=CC(CCC)C(=C)N
1. C=CC(CCC)C(C)=N; Ea = 64.4 ± 0.6 kcal/mol   ΔE = -3.0 ± 0.6 kcal/mol
2. CCCC1CCCC1=N; Ea = 69.2 ± 2.1 kcal/mol   ΔE = -19.9 ± 0.6 kcal/mol
3. CCCC1=CCCC1N; Ea = 73.6 ± 0.6 kcal/mol   ΔE = -13.6 ± 0.6 kcal/mol
4. C=C(N)/C(=C/C)CCC; Ea = 84.2 ± 0.6 kcal/mol   ΔE = -2.7 ± 0.6 kcal/mol